Computed barriers and reaction energies (gas phase, electronic energies; relative to separate molecules; products apart, ions in contact; closed-shell steps only)

reactant: O=C1C=C/C(=[O+:1]/[CH2:2][O:3][CH3:4])C=C1[SiH3]
product: O=C1C=C/C(=[O+:1]/[CH3:4])C=C1[SiH3].[CH2:2]=[O:3]
bonds: broken O1–C2, O3–C4; formed O1–C4
barrier: 62.6 ± 0.8 kcal/mol
reaction energy: 6.1 ± 0.8 kcal/mol

reactant: O=C1C=C/C(=[O+:1]/[CH2:2][O:3][CH3:4])C=C1[SiH3]
product: O=C1C=C/C(=[O+:1]\[CH3:4])C=C1[SiH3].[CH2:2]=[O:3]
bonds: broken O1–C2, O3–C4; formed O1–C4
barrier: 62.8 ± 0.8 kcal/mol
reaction energy: 6.2 ± 0.9 kcal/mol

* * *

reactant: O=N[C:1]#C[S:2][CH:3]1CO[CH2:4]1
product: C1O[CH:4]=[CH:3]1.O=N[CH:1]=C=[S:2]
bonds: broken S2–C3, C4–H5; formed C1–H5
barrier: 34.0 ± 0.8 kcal/mol
reaction energy: 5.3 ± 0.6 kcal/mol

reactant: C(#CS[CH:2]1COC1)N=[O:1]
product: C(=[C-][S+]=[C:2]1COC1)=N[OH:1]
bonds: broken C2–H3; formed O1–H3
barrier: 55.0 ± 0.7 kcal/mol
reaction energy: 21.5 ± 0.6 kcal/mol

reactant: O=NC#CS[CH:1]1[CH2:2][O:3][CH2:4]1
product: O=NC#CS[CH:1]=[CH2:4].[CH2:2]=[O:3]
bonds: broken C1–C2, O3–C4
barrier: 62.2 ± 2.1 kcal/mol
reaction energy: 10.0 ± 0.6 kcal/mol

reactant: C([N:2]=[O:1])#[C:3]SC1COC1
product: C(#[N:2])[C:3](SC1COC1)=[O:1]
bonds: broken O1–N2; formed O1–C3
barrier: 62.9 ± 0.7 kcal/mol
reaction energy: -88.8 ± 0.6 kcal/mol

reactant: C(N=[O:1])#[C:2]SC1C[O:4][CH2:3]1
product: C1=N[O:1][CH2:3]C2C[O:4][C:2]=1S2
bonds: broken C3–O4; formed O1–C3, C2–O4
barrier: 79.9 ± 0.6 kcal/mol
reaction energy: -10.8 ± 0.6 kcal/mol

* * *

reactant: CC1(F)NC[NH:1]1.N=NC(O)[CH:3]=[CH2:2]
product: C[C@@]1(F)NC[N:1]1[C@@H:3]([C@@H](O)N=N)[CH3:2]
bonds: broken N1–H4; formed N1–C3, H4–C2
barrier: 54.3 ± 0.8 kcal/mol
reaction energy: -22.9 ± 0.8 kcal/mol